Calculated reaction energies (gas phase, electronic energies; reactants and products apart; closed-shell steps only)

# SC[Br+][Al-]([Cl])([Cl])[Cl]
- S[CH](Br)[Al-]([Cl])([Cl])[ClH+]: ΔE 36.1 ± 0.5 kcal/mol

---

# BrC1=NOO1.[O-]C1=C(F)O[S+]=N1
- F[C@]12OSN=C1O[C@@]1(Br)OON12: ΔE -22.8 ± 0.9 kcal/mol  ([3+2] cycloaddition)

---

# CC(C)CNS.N#CN1CC1N
- CC(C)CNSN[C]N1CC1N: ΔE 18.8 ± 0.8 kcal/mol  (addition)
- C[C@H](CNS)CC(=N)N1C[C@@H]1N: ΔE -16.9 ± 0.8 kcal/mol  (addition)

---

# Cl[C@]1(Br)O[C@H]2O[C@H]21
- O=CC(Cl)C(=O)Br: ΔE -48.6 ± 0.5 kcal/mol
- O=C1COC1(Cl)Br: ΔE -27.6 ± 0.5 kcal/mol
- O=CO/C=C(/Cl)Br: ΔE -40.4 ± 0.5 kcal/mol
- O=CO/C=C(\Cl)Br: ΔE -40.4 ± 0.5 kcal/mol
- O=C1CC(Cl)(Br)O1: ΔE -49.4 ± 0.5 kcal/mol
- ClC1(Br)CO[C]O1: ΔE -9.7 ± 0.5 kcal/mol
- Cl[C@H]1O[C@]2(Br)O[C@H]12: ΔE 0.0 ± 0.5 kcal/mol

---

# C/C=C(\S)OC.CC(P)=C=O
- COC(=S)[C@H](C)C(=O)[C@@H](C)P: ΔE -40.8 ± 0.8 kcal/mol  (addition)
- COC(=S)[C@H](C)C(=O)[C@H](C)P: ΔE -40.9 ± 0.8 kcal/mol  (addition)
- COC(=S)[C@H](C)[C@@](C)(P)C=O: ΔE -35.0 ± 0.8 kcal/mol  (addition)
- COC(=S)[C@H](C)[C@](C)(P)C=O: ΔE -36.1 ± 0.8 kcal/mol  (addition)

---

# ClC1C=COCC1
- ClC1C=CCCO1: ΔE 1.8 ± 0.5 kcal/mol  ([1,3] shift of a group)
- C=C.O=C/C=C/Cl: ΔE 32.5 ± 0.5 kcal/mol  (retro-[4+2] cycloaddition)
- C=CC(Cl)CC=O: ΔE 8.1 ± 0.5 kcal/mol
- C=CC(Cl)/C=C\O: ΔE 15.0 ± 0.5 kcal/mol
- C=COC/C=C/Cl: ΔE 25.8 ± 0.5 kcal/mol

---

# CC1SN2CSC=C=C12
- C=NSC(C)C#CC=S: ΔE -6.3 ± 0.7 kcal/mol
- CC1=C2C=CSCN2S1: ΔE -38.3 ± 0.6 kcal/mol  ([1,3] hydrogen shift)

---

# C/N=C1\C=N[C@](C)(Cl)[C@@H]1C
- C=C1N=C/C(=N\C)C1C.Cl: ΔE 17.3 ± 0.7 kcal/mol  (loss of hydrogen chloride)
- C=C(Cl)/N=C\C(=C/C)NC: ΔE 28.2 ± 0.7 kcal/mol
- C/N=C1\CN2[C@]1(C)[C@@]2(C)Cl: ΔE 35.4 ± 0.7 kcal/mol

---

# C=C(COC(C)O)OC
- C=C(CO)OC.CC=O: ΔE 14.6 ± 0.4 kcal/mol  (loss of acetaldehyde)
- C=C(C)OC.CC(=O)O: ΔE -16.1 ± 0.4 kcal/mol  (loss of acetic acid)
- C=COCC(=C)OC.O: ΔE 19.3 ± 0.4 kcal/mol  (loss of water)
- C.C=C(COC=O)OC: ΔE -0.3 ± 0.4 kcal/mol  (loss of methane)
- CO[C@]1(C)CO[C@@]1(C)O: ΔE -1.8 ± 0.4 kcal/mol

---

# N#CC(=O)O/C(O)=C1\CC[SiH2]1
- N#CC(=O)O.O=C=C1CC[SiH2]1: ΔE 2.8 ± 0.8 kcal/mol
- N=C1C(=O)OC(=O)C12CC[SiH2]2: ΔE -36.9 ± 0.8 kcal/mol

---

# CBC#COC.O=C(Br)OCO
- COC#CB(C)OC(Br)OCO: ΔE -36.2 ± 0.8 kcal/mol  (addition)
- CBOC(Br)(C#COC)OCO: ΔE -10.4 ± 0.8 kcal/mol

---

# COC(=N)CC1(C)NS1
- COC(=N)C/C(C)=[NH+]/[S-]: ΔE -4.4 ± 0.6 kcal/mol  (ring opening)
- COC(=N)/C=C(\C)NS: ΔE -1.0 ± 0.6 kcal/mol
- CO/C(N)=C\C1(C)NS1: ΔE 13.2 ± 0.6 kcal/mol  ([1,3] hydrogen shift)